Calculated reaction path (electronic energies, gas phase; from a machine-learned potential, ±0.7 kcal/mol)

CO/C=N/P(N)N(O)/C=C\Cl → CO[C@H](/N=P\N)[C@@H](Cl)/C=N/O ([3,3] sigmatropic shift)

20
reactant, positions in Å
C 2.69 0.74 1.38
O 2.39 1.52 0.22
C 1.11 1.53 -0.14
N 0.20 0.89 0.48
P -1.43 1.06 0.07
N -1.36 1.31 -1.60
N -1.82 -0.64 0.31
O -3.20 -0.74 -0.12
C -1.11 -1.62 -0.41
C -0.11 -2.35 0.10
Cl 0.42 -2.26 1.73
H 3.75 0.91 1.57
H 2.49 -0.31 1.20
H 2.09 1.07 2.23
H 0.96 2.15 -1.02
H -0.87 0.64 -2.19
H -2.22 1.61 -2.02
H -3.64 -1.04 0.68
H -1.40 -1.80 -1.44
H 0.42 -3.07 -0.50

20
transition state, 29.8 kcal/mol above the reactant
C 2.64 0.64 1.54
O 2.27 0.38 0.19
C 0.95 0.44 -0.10
N 0.09 0.88 0.80
P -1.47 1.14 0.55
N -1.66 1.67 -1.03
N -1.95 -1.06 0.10
O -3.11 -0.88 -0.71
C -0.95 -1.41 -0.68
C 0.35 -1.56 -0.20
Cl 0.55 -2.09 1.45
H 3.73 0.60 1.54
H 2.24 -0.11 2.21
H 2.29 1.62 1.84
H 0.85 0.61 -1.17
H -1.02 1.44 -1.77
H -2.61 1.75 -1.35
H -3.82 -1.03 -0.08
H -1.11 -1.43 -1.76
H 1.10 -1.98 -0.86

20
product, +5.2 kcal/mol relative to the reactant
C 2.74 0.62 1.45
O 2.28 0.46 0.11
C 0.89 0.34 -0.08
N 0.15 1.14 0.84
P -1.20 1.87 0.87
N -2.10 1.66 -0.51
N -1.89 -1.63 -0.40
O -2.88 -1.62 -1.40
C -0.77 -1.31 -0.90
C 0.46 -1.15 -0.07
Cl 0.28 -1.81 1.56
H 3.82 0.61 1.39
H 2.40 -0.19 2.10
H 2.40 1.57 1.87
H 0.75 0.68 -1.12
H -1.95 0.97 -1.22
H -3.00 2.12 -0.56
H -3.66 -1.91 -0.92
H -0.67 -1.10 -1.96
H 1.28 -1.69 -0.54

Bond lengths, start to saddle to product (Å; atoms in order): P5-N7 1.75, 2.29, 3.79; C3-C10 4.08, 2.09, 1.55


CC/N=C(\F)C(O)O → CCN[C@@]1(F)O[C@H]1O

16
reactant, positions in Å
C -1.98 0.76 1.09
C -0.94 1.44 0.21
N 0.27 0.64 0.18
C 0.52 -0.10 -0.80
F -0.25 -0.19 -1.89
C 1.73 -1.01 -0.86
O 2.56 -0.75 0.21
O 1.30 -2.35 -0.88
H -1.58 0.58 2.09
H -2.27 -0.20 0.67
H -2.87 1.38 1.18
H -0.67 2.41 0.64
H -1.34 1.60 -0.79
H 2.25 -0.86 -1.80
H 2.08 -0.14 0.79
H 1.06 -2.58 0.02

16
transition state, 36.2 kcal/mol above the reactant
C -2.08 0.59 1.21
C -1.01 1.22 0.33
N 0.08 0.28 0.10
C 0.62 -0.06 -1.01
F 0.13 0.47 -2.10
C 1.91 -0.89 -1.03
O 2.73 -0.24 -0.27
O 1.51 -2.19 -0.52
H -1.67 0.29 2.17
H -2.51 -0.28 0.72
H -2.87 1.32 1.39
H -0.59 2.11 0.80
H -1.40 1.50 -0.64
H 2.19 -1.03 -2.09
H 0.61 -0.10 0.89
H 2.21 -2.36 0.13

16
product, +16.8 kcal/mol relative to the reactant
C -2.09 0.69 1.27
C -0.97 1.00 0.30
N -0.39 -0.24 -0.21
C 0.71 -0.06 -1.04
F 0.35 0.50 -2.22
C 1.89 -0.89 -1.00
O 1.92 0.49 -0.56
O 1.95 -1.86 -0.04
H -1.72 0.13 2.13
H -2.86 0.09 0.78
H -2.55 1.60 1.64
H -0.21 1.62 0.79
H -1.35 1.56 -0.55
H 2.47 -1.06 -1.90
H -0.13 -0.86 0.55
H 2.88 -2.07 0.13

Bond lengths, start to saddle to product (Å; atoms in order): O7-H15 0.97, 2.42, 2.69; N3-H15 2.06, 1.02, 1.01; C4-O7 2.37, 2.25, 1.42